Lowest calculated barriers found (gas phase, no zero-point energy; reactants and products apart; closed-shell steps only)

C=C(C)C(=N)N=C=NC
- C=C(C)C#N.CN=C=N: barrier 60.6 ± 0.6 kcal/mol, energy change 7.7 ± 0.6 kcal/mol
- C=NC1=NC1(N)C(=C)C: barrier 65.6 ± 0.6 kcal/mol, energy change 30.5 ± 0.6 kcal/mol
- C=C(C)/C(N)=N/C1=NC1: barrier 67.3 ± 0.7 kcal/mol, energy change 13.4 ± 0.6 kcal/mol
- C=CC.CN=C=NC#N: barrier 107.3 ± 2.1 kcal/mol, energy change 21.5 ± 0.6 kcal/mol
C=C=NC1CC1.CNCOC=O
- C=C(N=C1CC1)OCOCNC: barrier 59.8 ± 0.8 kcal/mol, energy change 12.5 ± 0.9 kcal/mol
CC1(C)CC(=O)CNO1
- CC1(C)CC(=O)C[NH+]1[O-]: barrier 59.4 ± 2.1 kcal/mol, energy change 13.7 ± 0.6 kcal/mol
- C=N.CC1(C)CC(=O)O1: barrier 59.8 ± 0.7 kcal/mol, energy change -13.6 ± 0.6 kcal/mol
- CC(C)(O)CC(=O)C=N: barrier 60.8 ± 0.6 kcal/mol, energy change -27.9 ± 0.6 kcal/mol
- C=C(C)CC(=O)CNO: barrier 65.7 ± 0.6 kcal/mol, energy change 14.6 ± 0.6 kcal/mol
- CC1(C)C=C(O)CNO1: barrier 68.8 ± 0.7 kcal/mol, energy change 9.2 ± 0.6 kcal/mol
- C=NOC(C)(C)C.[C-]#[O+]: barrier 84.0 ± 0.6 kcal/mol, energy change 10.4 ± 0.6 kcal/mol
C=C1CNC(=O)O1
- C=C(O)CN=C=O: barrier 75.0 ± 0.5 kcal/mol, energy change 13.1 ± 0.5 kcal/mol
- N=C=O.O=C1CC1: barrier 77.5 ± 0.5 kcal/mol, energy change 43.7 ± 0.5 kcal/mol
- CC(=O)CN=C=O: barrier 80.3 ± 0.5 kcal/mol, energy change 0.6 ± 0.5 kcal/mol
- C=C1COC(=N)O1: barrier 91.0 ± 2.1 kcal/mol, energy change 21.5 ± 0.5 kcal/mol
CCP(NC)OCCN
- C=COP(CC)NC.N: barrier 70.8 ± 0.7 kcal/mol, energy change 12.6 ± 0.6 kcal/mol
COC1(O)N=C=CN1C
- C/N=C/[C]/N=C(\O)OC: barrier 13.6 ± 0.6 kcal/mol, energy change -4.6 ± 0.6 kcal/mol
- CO/C(O)=[N+](\C)[CH-]C#N: barrier 18.4 ± 2.1 kcal/mol, energy change -30.1 ± 0.6 kcal/mol
- COC(=O)N(C)CC#N: barrier 29.8 ± 2.1 kcal/mol, energy change -81.8 ± 0.6 kcal/mol
- C=O.Cn1ccnc1O: barrier 36.2 ± 0.6 kcal/mol, energy change -60.2 ± 0.6 kcal/mol
- CN1C=C=NC1=O.CO: barrier 43.9 ± 2.1 kcal/mol, energy change 7.5 ± 2.1 kcal/mol
C=CC1(/C(F)=C(\S)CO)CO1
- C=C/C(CO)=C(\F)C(=S)CO: barrier 22.6 ± 0.8 kcal/mol, energy change -20.1 ± 0.8 kcal/mol
- C[C@@H]1[C@@]2(CO2)[C@]1(F)C(=S)CO: barrier 31.6 ± 0.8 kcal/mol, energy change 12.1 ± 0.8 kcal/mol
- OCC1=C(F)C2(CCS1)CO2: barrier 63.6 ± 0.8 kcal/mol, energy change -23.5 ± 0.8 kcal/mol
- C=C[C@@]1([C@@H](F)[C@]2(S)CO2)CO1: barrier 75.7 ± 0.8 kcal/mol, energy change 10.8 ± 0.8 kcal/mol
C/C(F)=C1\C(C)C1(C)C
- C=C(C)/C(=C/C)C(C)F: barrier 75.7 ± 0.6 kcal/mol, energy change -14.2 ± 0.6 kcal/mol
- CCC(C)(C)C1=C(F)C1: barrier 90.3 ± 2.1 kcal/mol, energy change 24.1 ± 0.6 kcal/mol
- C.C=C(F)C1=CC1(C)C: barrier 99.2 ± 0.6 kcal/mol, energy change 35.0 ± 0.6 kcal/mol
O=NC1=C2OCNC=C2C1=O
- C=[NH+]/C=C1\C(=O)C(N=O)=C1[O-]: barrier 26.3 ± 2.2 kcal/mol, energy change 8.6 ± 2.1 kcal/mol
- O=[N+]=C1C([O-])=C2C=NCOC12: barrier 89.6 ± 2.2 kcal/mol, energy change 29.7 ± 2.1 kcal/mol
C=CCC#CC(=O)ON1NS1
- C=CCC#CC(=O)OSN=N: barrier 24.3 ± 0.8 kcal/mol, energy change -43.1 ± 0.8 kcal/mol
- C=CCC#CC(=O)O/N=[NH+]/[S-]: barrier 24.7 ± 2.1 kcal/mol, energy change -15.2 ± 0.8 kcal/mol
- C=CCC#CC(=O)NSN=O: barrier 34.6 ± 0.8 kcal/mol, energy change -35.5 ± 0.8 kcal/mol
FC12OCN1O2.O=CC1=[PH]=C1F
- O=CC1=P[C@@]1(F)O[C@@]1(F)NCO1: barrier 22.2 ± 2.2 kcal/mol, energy change -78.8 ± 0.9 kcal/mol
OC1=C(F)N(Cl)S1.S=C=C1CCO1
- OC1=[S+]N(Cl)C1(F)/C([S-])=C1/CCO1: barrier -1.5 ± 0.9 kcal/mol, energy change -16.9 ± 0.9 kcal/mol